Loss of fluoromethane, calculated barrier and reaction energy (gas phase, electronic energies; products apart; closed-shell steps only; from a machine-learned potential, ±0.6 kcal/mol)

(barrier, reaction energy; kcal/mol)
- CC(C)PC(C)CF → C/C=P/C(C)C.CF: 85.2, 24.6
- CC(C)(C#CF)CF → C=C(C)C#CF.CF: 100.8, 24.9
- COC(F)(CN)SC → CF.COC(=S)CN: 85.0, 16.6
- CC(C)PC(C)CF → C/C=P\C(C)C.CF: 86.1, 25.2
- CO[C@H](F)[C@@H]1C[C@H](O)C1 → CF.O=C[C@@H]1C[C@H](O)C1: 81.8, 15.3